Isomers by computed energy, kJ/mol (gas phase, no zero-point energy; best shapes found; machine-learned potential)

isomer,energy
CNC(=S)/C=C(/C)CN,0
C/N=C(S)/C=C(/C)CN,42 ± 3
CNC(S)=C=C(C)CN,129 ± 3
C[NH2+]C([S-])=C=C(C)CN,190 ± 3

---

isomer,energy
CC1=NC[C@@H](C)[C@H]1C,0
C/C=C/CC/N=C/C,94 ± 2
C=C[C@@H](C)[C@H](C)N=C,115 ± 2

---

isomer,energy
C=C1CN/C1=C(/C)N,0
C=C(N)C1=C(C)CN1,7 ± 2
C/C(N)=C1/N2CC12C,107 ± 2

---

isomer,energy
CC1(C)CC(=O)C(=C=O)C1,0
CC1(C)C=C(O)C(=C=O)C1,71 ± 2
C=C(C)CC(=O)C(C)=C=O,73 ± 2
C=C(C)CC(=O)C(=C)C=O,99 ± 2
CC(C)(C=C=O)CC=C=O,121 ± 2
C=C(C)CC(=C=O)C(=C)O,148 ± 2
CC(C)(C=C=C=O)CC=O,180 ± 2

---

isomer,energy
CC1=C(C)C(C)(NO)NO1,0
C/C(ON)=C(C)/C(C)=N/O,38 ± 3
CC1=C(C)N(O)NOC1C,79 ± 3

---

isomer,energy
C#CSC(C)(C)Cl,0
C#CC(C)(C)SCl,8 ± 2
CC(C)=[S+]/[C-]=C\Cl,125 ± 2

---

isomer,energy
CC(=O)C1=C(C)CC=C1,0
C=C1CCC=CC(=O)C1,34 ± 2
CC12CCC=C1C(=O)C2,94 ± 2
CC12C=C(O)C1=CCC2,173 ± 2
C=C1CCC=C=C(O)C1,180 ± 2

---

isomer,energy
CSC(=O)N(C=O)CO,0
COC(=S)N(C=O)CO,59 ± 3
COC(=S)/N=C/OCO,126 ± 3

---

isomer,energy
CC1=NC(C)(C)CC=C1,0
CC1=NC(C)(C)[C@@H]2C[C@H]12,31 ± 3
C=C(C)N1CCC=C1C,64 ± 3
C=C/C=C(/C)N=C(C)C,72 ± 3
C=C/C=C(/C)NC(=C)C,101 ± 3
C=CC1C(C)=NC1(C)C,103 ± 3
C=C=C/C(C)=N\C(C)C,146 ± 3

---

isomer,energy
NC(O)C(=S)NS,0
NC(O)/C(S)=N\S,55 ± 2
N[C@@H](O)[C@@H](S)N=S,135 ± 9